Isomers by computed energy, kJ/mol (gas phase, electronic energies; best shapes found; from a machine-learned potential, ±2 kJ/mol)

| isomer | energy |
|---|---|
| NB1CNCCP1 | 0 |
| C[NH+]1CCP=[B-]1N | 40 |
| C=NCB(N)PC | 53 |
| C=NCCPBN | 87 |
| NBCNCC=P | 123 |
| N=BCNCCP | 139 |
| [NH3+][B-]1=PCCNC1 | 144 |
| C=[NH+]C/[B-](N)=P\C | 208 |
| N[B-]1=[PH]=CC[NH2+]C1 | 258 |

---

| isomer | energy |
|---|---|
| CN(CBr)C(=O)F | 0 |
| CN1COC1(F)Br | 161 |
| C=NCOC(F)Br | 163 |

---

| isomer | energy |
|---|---|
| CO[C@H](C)[C@H](CO)C(C)=N | 0 |
| CO[C@H](C)[C@H](OC)C(C)=N | 49 |
| CO/C(=C(\C)N)C(C)OC | 61 |
| C=C(N)[C@@H](OC)[C@@H](C)OC | 62 |

---

| isomer | energy |
|---|---|
| CC(/C=C/Cl)=C(\O)C=S | 0 |
| CC(/C=C/Cl)=C(\S)C=O | 1 |
| CC(/C=C/Cl)=C1/SC1O | 62 |
| CC(/C=C/Cl)=C(\[S-])C=[OH+] | 73 |
| C[C@]1(/C=C/Cl)C(=S)[C@@H]1O | 143 |